Calculated start, saddle point and product (gas phase, electronic energies; ±0.6 kcal/mol)

NC1CC=C(Cl)C1=O → NC1C=CC(Cl)=C1O

Reactant (Å):
N -1.77 -0.01 -0.97
C -0.51 -0.50 -0.45
C -0.36 -0.34 1.07
C 0.99 0.31 1.25
C 1.53 0.67 0.08
Cl 3.00 1.49 -0.17
C 0.63 0.32 -1.04
O 0.74 0.63 -2.20
H -1.68 0.12 -1.97
H -2.51 -0.69 -0.82
H -0.29 -1.54 -0.72
H -0.42 -1.28 1.61
H -1.15 0.31 1.45
H 1.44 0.47 2.22

Transition state (Å), 56.0 kcal/mol above it:
N -1.63 0.10 -0.66
C -0.39 -0.72 -0.40
C -0.24 -0.50 1.09
C 0.98 0.22 1.24
C 1.54 0.58 0.04
Cl 2.90 1.61 -0.18
C 0.74 0.11 -1.05
O 0.74 0.39 -2.24
H -1.54 0.69 -1.49
H -2.48 -0.46 -0.70
H -0.45 -1.73 -0.79
H -0.53 -1.25 1.80
H -1.40 0.41 0.53
H 1.39 0.52 2.19

Product (Å), at 12.8 kcal/mol:
N -1.82 -0.09 -0.63
C -0.49 -0.56 -0.26
C -0.09 -0.66 1.20
C 1.06 0.01 1.37
C 1.46 0.65 0.11
Cl 2.84 1.65 -0.06
C 0.55 0.36 -0.83
O 0.48 0.79 -2.10
H -0.43 0.62 -2.38
H -2.52 -0.80 -0.48
H -0.35 -1.55 -0.72
H -0.62 -1.24 1.93
H -2.08 0.71 -0.08
H 1.64 0.08 2.28

Bond lengths, start to saddle to product (Å; atoms in order): N1–H9 1.01, 1.02, 2.35; C3–H13 1.09, 1.57, 2.73; N1–H13 2.52, 1.24, 1.01; O8–H9 2.48, 2.43, 0.97


C=C(C)C1NCC1=O → C=C(C)C=C=O.C=N (retro-[2+2] cycloaddition)

Reactant (Å):
C 0.78 -0.53 -2.17
C 0.48 0.09 -1.03
C 0.90 1.49 -0.72
C -0.27 -0.64 0.04
N -1.39 0.11 0.69
C -0.95 -0.27 2.06
C 0.36 -0.74 1.44
O 1.44 -1.02 1.86
H 0.46 -1.54 -2.37
H 1.36 -0.03 -2.94
H 1.43 1.94 -1.56
H 1.57 1.50 0.15
H 0.03 2.10 -0.47
H -0.55 -1.64 -0.30
H -2.30 -0.24 0.44
H -1.50 -1.09 2.52
H -0.88 0.56 2.76

Transition state (Å), 46.1 kcal/mol above it:
C 0.84 -0.72 -2.18
C 0.83 -0.02 -1.02
C 1.92 0.97 -0.69
C -0.28 -0.18 -0.12
N -2.42 0.32 1.41
C -1.54 -0.51 2.04
C -0.28 0.29 1.20
O 0.38 1.08 1.83
H 0.05 -1.43 -2.40
H 1.61 -0.58 -2.91
H 2.63 1.03 -1.51
H 2.44 0.68 0.22
H 1.50 1.96 -0.51
H -1.04 -0.89 -0.40
H -2.81 -0.13 0.58
H -1.54 -1.58 1.83
H -1.31 -0.25 3.06

Product (Å), at 10.9 kcal/mol:
C 1.05 0.03 -2.67
C 1.12 0.36 -1.37
C 2.27 1.14 -0.81
C 0.05 -0.01 -0.44
N -2.39 -1.06 1.49
C -2.41 -1.01 2.76
C 0.12 0.27 0.84
O 0.22 0.55 1.97
H 0.21 -0.52 -3.06
H 1.84 0.31 -3.35
H 3.02 1.33 -1.57
H 2.75 0.59 0.01
H 1.94 2.10 -0.41
H -0.82 -0.56 -0.76
H -3.21 -1.56 1.14
H -3.20 -1.44 3.38
H -1.60 -0.50 3.27

Changing bonds at start, saddle and product (Å; atoms numbered as listed): C4–N5 1.49, 2.68, 3.29; C6–C7 1.53, 1.71, 3.42


CC(=O)OC/C=C(/[O-])F → C=CC(=O)F.CC(=O)[O-] (dissociation)

Reactant (Å):
C 1.33 -1.02 -1.18
C 1.03 -0.40 0.10
C 1.73 -0.32 -2.31
O 2.01 -0.66 -3.44
O -0.46 -0.05 0.22
C -0.85 0.40 1.39
C -2.34 0.69 1.39
O -0.16 0.56 2.37
H 1.19 -2.08 -1.31
H 1.54 0.55 0.24
H 1.21 -1.04 0.95
H -2.62 1.21 0.48
H -2.60 1.27 2.27
H -2.88 -0.25 1.41
F 1.87 1.08 -2.05

Transition state (Å), 2.4 kcal/mol above it:
C 1.48 -1.04 -1.18
C 1.21 -0.44 0.04
C 1.86 -0.32 -2.34
O 2.11 -0.70 -3.45
O -0.61 -0.00 0.19
C -0.96 0.40 1.36
C -2.45 0.72 1.45
O -0.24 0.53 2.35
H 1.34 -2.10 -1.33
H 1.54 0.57 0.21
H 1.18 -1.06 0.93
H -2.78 1.27 0.57
H -2.65 1.30 2.35
H -3.01 -0.21 1.50
F 1.99 1.05 -2.11

Product (Å), at -3.5 kcal/mol:
C 2.12 -0.55 -1.17
C 0.95 0.07 -1.02
C 3.18 -0.11 -2.06
O 4.25 -0.60 -2.24
O -2.02 0.84 0.10
C -1.88 0.03 1.04
C -2.77 0.22 2.28
O -1.07 -0.94 1.10
H 2.37 -1.45 -0.61
H 0.73 0.96 -1.59
H 0.19 -0.29 -0.33
H -3.53 0.99 2.11
H -2.14 0.52 3.12
H -3.24 -0.72 2.55
F 2.86 1.01 -2.77

Changing bonds at start, saddle and product (Å; atoms numbered as listed): C2–O5 1.54, 1.87, 3.27